Computed reactions, easiest found (gas phase, electronic energies; products apart; closed-shell steps only)

product, barrier, reaction energy (kcal/mol)

# CC[C@H](N)[C@](C)(O)N(C)N
CCC(N)C(C)=O.CNN	39.3 ± 0.7	10.1 ± 0.7
C.CCC(N)C(=O)N(C)N	79.5 ± 0.8	-4.6 ± 0.7  (loss of methane)
CC(=O)N(C)N.CCCN	90.4 ± 0.7	-2.0 ± 0.7

# CC1=NC(Cl)CC1
CC1=CCC=N1.Cl	40.6 ± 0.5	18.0 ± 0.5  (loss of hydrogen chloride)
CC1(Cl)CCC=N1	44.5 ± 0.5	2.0 ± 0.5  ([1,3] shift of a group)
CC1=NCC(Cl)C1	69.8 ± 0.6	1.4 ± 0.5
C=C1CCC(Cl)N1	71.4 ± 0.5	4.3 ± 0.5  ([1,3] hydrogen shift)
C=C(C)/N=C\CCl	75.0 ± 0.5	25.3 ± 0.5

# COCC(C)(C)C(C)(N)N
C=C(N)C(C)(C)COC.N	69.1 ± 0.7	15.1 ± 0.7  (loss of ammonia)
C=C(C)C.CC(=N)N.CO	76.0 ± 0.7	22.3 ± 0.7
CC(=N)N.COCC(C)C	83.7 ± 0.7	7.8 ± 0.7
C.COCC(C)(C)C(=N)N	84.1 ± 2.1	4.6 ± 0.7  (loss of methane)
C=C(N)N.COCC(C)C	89.6 ± 0.8	17.3 ± 0.7
C=O.CC(C)(C)C(C)(N)N	90.2 ± 0.7	10.1 ± 0.7  (loss of formaldehyde)